Computed reactions and their energies (gas phase, no zero-point energy; relative to separate molecules; ±0.9 kcal/mol)

From FC(F)C1=CO1.O=C(O)C#CCl
1. O=C(O)C1=C(Cl)C1C(=O)C(F)F; reaction energy -93 kcal/mol